Lowest calculated barriers found (gas phase, no zero-point energy; reactants and products apart; closed-shell steps only)

Reactions of Cl[SiH2]c1cccs1.[N-]=[N+]=N

| product | reaction energy (kcal/mol) | barrier (kcal/mol) |
|---|---|---|
| N#N.N[SiH](Cl)c1cccs1 | -98.6 ± 0.7 | 29.0 ± 0.7 |
| Cl[SiH2]C1=C[C@H]2N=NN[C@H]2S1 | -4.6 ± 0.7 | 29.4 ± 0.7 |
| Cl[SiH2][C@]12NN=N[C@H]1C=CS2 | -2.6 ± 0.7 | 30.1 ± 0.7 |
| Cl[SiH2]C1=C[C@H]2NN=N[C@H]2S1 | -3.3 ± 0.7 | 31.3 ± 0.7 |
| [N-]=[N+]=N[C@H]1C=CS[C@@H]1[SiH2]Cl | 5.0 ± 0.7 | 31.5 ± 0.7 |
| [N-]=[N+]=NC1C=C([SiH2]Cl)SC1 | 2.5 ± 0.7 | 34.6 ± 0.7 |
| [N-]=[N+]=NC1([SiH2]Cl)CC=CS1 | 7.2 ± 0.7 | 34.8 ± 0.7 |
| Cl[SiH2][C@]12N[C@H]1C=CS2.N#N | -33.1 ± 0.7 | 37.5 ± 0.7 |


Reactions of O.O=[N+]([O-])[SiH2]Cl

| product | reaction energy (kcal/mol) | barrier (kcal/mol) |
|---|---|---|
| O=NO.O[SiH2]Cl | -24.3 ± 0.4 | -0.2 ± 0.4 |


Reactions of C=CC(=C)OC.Cl[SiH2]c1ccncc1

| product | reaction energy (kcal/mol) | barrier (kcal/mol) |
|---|---|---|
| CO/C(C)=C/C[SiH](Cl)c1ccncc1 | -31.1 ± 1.0 | 33.1 ± 1.0 |
| C/C=C(/C[SiH](Cl)c1ccncc1)OC | -30.6 ± 1.0 | 45.8 ± 1.0 |
| C.C=CC(=C)O[SiH](Cl)c1ccncc1 | -47.4 ± 1.0 | 65.1 ± 1.0 |


Reactions of CC(=O)N[SiH2]Cl.O

| product | reaction energy (kcal/mol) | barrier (kcal/mol) |
|---|---|---|
| CC(=O)N[SiH2]O.Cl | -1.6 ± 0.5 | 18.8 ± 0.5 |
| CC(=O)N[SiH](O)Cl.[H][H] | -24.0 ± 0.5 | 29.6 ± 0.5 |
| CC(O)(O)N[SiH2]Cl | 2.6 ± 0.5 | 40.1 ± 0.5 |


Reactions of C=C([SiH3])SN.COCN(C)N

| product | reaction energy (kcal/mol) | barrier (kcal/mol) |
|---|---|---|
| CN(N)COCC(C)([SiH3])SN | -22.0 ± 0.8 | 76.6 ± 0.8 |
| COCN(N)CCC([SiH3])SN | -23.2 ± 0.8 | 76.8 ± 0.8 |
| C.C=C([SiH2]N(N)COC)SN | -27.4 ± 0.8 | 82.4 ± 0.8 |
| CN(N)COCCC([SiH3])SN | -21.5 ± 0.8 | 87.4 ± 0.8 |


Reactions of NPC1CCC1=O

| product | reaction energy (kcal/mol) | barrier (kcal/mol) |
|---|---|---|
| N=P.OC1=CCC1 | 51.6 ± 0.5 | 44.4 ± 0.5 |
| N/P=C/CCC=O | 2.4 ± 0.5 | 45.5 ± 0.5 |
| NC(=O)CCC=P | -4.9 ± 0.5 | 47.8 ± 0.5 |
| N/P=C\CCC=O | 1.5 ± 0.5 | 52.1 ± 0.6 |
| C=C.NPC=C=O | 25.0 ± 0.5 | 54.2 ± 0.6 |
| C=C=O.C=CPN | 28.9 ± 0.5 | 55.9 ± 0.5 |
| O[C@]12CC[C@H]1PN2 | 17.3 ± 0.5 | 56.2 ± 0.5 |
| NPC1=C(O)CC1 | 14.2 ± 0.5 | 80.6 ± 0.5 |